Reactions found by calculation (electronic energies, gas phase; relative to separate molecules; ±1 kcal/mol)

reactant: N#C/[CH:1]=C\c1ccc(Cl)c[cH:2]1.O[CH:4]=[CH2:3]
product: N#C[C@H:1]1C=C2C=CC(Cl)=C[C@@H:2]2[CH2:3][C@@H:4]1O
bonds: formed C1-C4, C2-C3
barrier: 33.5 kcal/mol
reaction energy: -11.8 kcal/mol

reactant: N#C/C=C\[c:1]1cc[c:2](Cl)cc1.O[CH:4]=[CH2:3]
product: N#C/C=C\[C@:1]12C=C[C@:2](Cl)(C=C1)[CH2:3][C@@H:4]2O
bonds: formed C1-C4, C2-C3
barrier: 35.8 kcal/mol
reaction energy: 5.2 kcal/mol

reactant: N#C/C=C\c1c[cH:1]c(Cl)c[cH:2]1.O[CH:4]=[CH2:3]
product: N#C/C=C\C1=C[C@H:1]2C(Cl)=C[C@@H:2]1[C@@H:4](O)[CH2:3]2
bonds: formed C1-C3, C2-C4
barrier: 36.4 kcal/mol
reaction energy: -2.4 kcal/mol